Computed reactions and their energies (gas phase, electronic energies; products apart; ±0.8 kcal/mol)

# C=CS[C@H]([C@H]1CS1)[C@](C)(N)Cl
1. C=CS[C@@H](C(C)=N)[C@H]1CS1.Cl; energy change 14.2 kcal/mol
2. CC(N)(Cl)/C=C\CSCC=S; energy change 2.8 kcal/mol
3. C[C@]1(Cl)NCCS[C@@H]1[C@H]1CS1; energy change -9.8 kcal/mol
4. C=CS[C@H](C(=C)S)[C@](C)(N)Cl; energy change 5.9 kcal/mol